Computed barriers and reaction energies (gas phase, electronic energies; relative to the pair in contact; products in contact; machine-learned potential, ±0.6 kcal/mol)

C=[C:1]=C[Si](C)(C)C.[BH4-:2] → [BH3:2].[CH2-]/[CH:1]=C\[Si](C)(C)C (hydrogen transfer between molecules): broken B2–H3; formed C1–H3; activation energy 19.4 kcal/mol   energy change 8.8 kcal/mol

C=[C:2]=[CH:1][Si](C)(C)C.[BH4-:3] → C=[C:2]1[CH:1]([Si](C)(C)C)[BH2-:3]1.[H:4][H:5] (exchange): broken B3–H4, B3–H5; formed C1–B3, C2–B3, H4–H5; activation energy 55.0 kcal/mol   energy change -5.3 kcal/mol